C=CCCS with 10 partners: lowest computed barriers found (gas phase, no zero-point energy; reactants and products apart; closed-shell steps only; ±0.6 kcal/mol)

- methanethiol → CSC(C)CCS (barrier 44.5 kcal/mol, reaction energy -23.9 kcal/mol)
- phosphaethene → CPC/C=C/CS (barrier 16.2 kcal/mol, reaction energy -30.9 kcal/mol)
- cyclopentadiene → C=CCCSC1C=CCC1 (barrier 30.8 kcal/mol, reaction energy -17.9 kcal/mol)
- formaldehyde oxide → C=CCCSCOO (barrier -2.7 kcal/mol, reaction energy -50.9 kcal/mol)
- isoprene → CC1=CCCC(CCS)C1 (barrier 24.2 kcal/mol, reaction energy -43.5 kcal/mol)
- methyl vinyl ether → C=CCCSCCOC (barrier 55.6 kcal/mol, reaction energy -17.1 kcal/mol)
- ammonia → CC(N)CCS (barrier 56.1 kcal/mol, reaction energy -17.2 kcal/mol)
- ethanol → CCOC(C)CCS (barrier 52.6 kcal/mol, reaction energy -18.3 kcal/mol)
- vinyl alcohol → CC(CC=O)CCS (barrier 29.4 kcal/mol, reaction energy -32.7 kcal/mol)
- boron trifluoride → C=CCCF.FB(F)S (barrier 64.1 kcal/mol, reaction energy 37.0 kcal/mol)